Computed reactant, transition state and product (electronic energies, gas phase; ±0.3 kcal/mol)

CCO[C@H]1C[C@H](C)O1 → C=COCC.CC=O (retro-[2+2] cycloaddition)

20
reactant, positions in Å
C -0.105 1.936 2.549
C 0.258 1.924 1.078
O -0.618 1.080 0.332
C -0.179 -0.235 0.263
C -1.075 -1.045 -0.663
C 0.100 -0.965 -1.647
C 0.651 -2.248 -2.200
O 0.948 -0.406 -0.605
H -1.137 2.255 2.673
H 0.540 2.627 3.092
H 0.006 0.949 2.995
H 0.146 2.917 0.650
H 1.291 1.609 0.917
H 0.054 -0.622 1.258
H -1.999 -0.547 -0.939
H -1.268 -2.055 -0.313
H -0.050 -0.226 -2.437
H -0.042 -2.664 -2.932
H 0.795 -2.973 -1.399
H 1.608 -2.076 -2.690

20
transition state, 58.1 kcal/mol above the reactant
C -0.487 0.620 3.141
C 0.065 1.280 1.905
O -0.770 0.901 0.777
C -0.176 0.548 -0.313
C -0.911 -0.003 -1.418
C 0.309 -0.596 -2.328
C 0.828 -1.913 -1.745
O 1.189 0.404 -2.344
H -1.521 0.918 3.304
H 0.100 0.923 4.006
H -0.442 -0.463 3.053
H 0.017 2.364 1.967
H 1.087 0.973 1.690
H 0.906 0.623 -0.420
H -1.251 0.777 -2.096
H -1.766 -0.602 -1.086
H -0.170 -0.806 -3.299
H 0.047 -2.676 -1.694
H 1.235 -1.752 -0.745
H 1.636 -2.282 -2.373

20
product, +8.1 kcal/mol relative to the reactant
C -0.046 0.366 2.445
C 0.095 1.086 1.129
O -0.895 0.567 0.238
C -0.943 1.194 -0.965
C -1.889 0.931 -1.863
C 1.239 -1.167 -1.416
C 0.952 -2.163 -0.337
O 2.021 -0.252 -1.300
H -1.019 0.562 2.890
H 0.726 0.704 3.135
H 0.063 -0.708 2.309
H -0.065 2.159 1.257
H 1.084 0.932 0.693
H -0.147 1.906 -1.153
H -1.873 1.446 -2.809
H -2.675 0.220 -1.661
H 0.683 -1.304 -2.358
H -0.108 -2.119 -0.087
H 1.554 -1.952 0.542
H 1.166 -3.168 -0.705

Changing bonds at start, saddle and product (Å; atoms numbered as listed): C4-O8 1.43, 2.45, 3.31; C5-C6 1.54, 1.63, 3.79